Isomers by computed energy, kJ/mol (gas phase, no zero-point energy; best shapes found)

CC1=NOPC(C)C1  0
C[C@H]1C[C@H](C)P1N=O  141 ± 9
C[C@H]1C[C@](C)(N=O)P1  144 ± 2
C=CCC(C)(P)N=O  180 ± 2
CC1CC2(C)[NH+]([O-])P12  190 ± 2

CCC[N+](=N)[O-]  0
CCC/N=[NH+]/[O-]  38 ± 2
CCCN1NO1  203 ± 2